Computed reactions, easiest found (electronic energies, gas phase; relative to separate molecules; products apart, ions in contact; closed-shell steps only)

product, barrier, reaction energy (eV)

Reactions of CC(=O)NC(C)OC(C)=O
CC(=O)OC(C)/N=C(\C)O	1.87 ± 0.03	0.51 ± 0.03
C=C(O)NC(C)OC(C)=O	2.92 ± 0.03	1.04 ± 0.03
C.CC(=O)OC(C)N=C=O	3.76 ± 0.03	0.68 ± 0.03
C.CC(=O)/N=C/OC(C)=O	4.46 ± 0.03	1.34 ± 0.03
COC(C)NC(C)=O.[C-]#[O+]	4.71 ± 0.03	1.16 ± 0.03
Reactions of CCCSOC(C)(C)CN
CC(C)(O)CN.CCC=S	2.41 ± 0.03	0.13 ± 0.03
C=CC.CC(C)(CN)OS	2.50 ± 0.03	1.13 ± 0.03
C=C(C)CN.CCCSO	2.51 ± 0.03	0.83 ± 0.03
CC(C)=CN.CCCSO	2.75 ± 0.03	0.62 ± 0.03
Reactions of CC1C=CC(=C=S)C1=O
C/C(C=O)=C/C=C=C=S	2.54 ± 0.03	1.40 ± 0.03
CC1=C([O-])C(C#[S+])=CC1	2.55 ± 0.09	1.98 ± 0.09
C=C/C=C\C(=C=O)C=S	3.73 ± 0.03	0.85 ± 0.03
Reactions of C=C(CC)N=S.FC=C=NCCl
CCC1=NSN(CCl)/C(=C/F)C1	0.34 ± 0.09	-2.91 ± 0.09
CCC1=NS/C(=C\F)N(CCl)C1	0.45 ± 0.09	-2.92 ± 0.09
CCC1=NSC(F)/C(=N\CCl)C1	0.62 ± 0.09	-3.30 ± 0.09
C=C(CC)/N=[S+]\C(=C\F)[N-]CCl	0.81 ± 0.09	-0.41 ± 0.10
CC/C(C)=N/SC(Cl)N=C=CF	1.55 ± 0.09	-1.76 ± 0.09
Reactions of C#CCC(N)OC(C)=O
C#C/C=C\N.CC(=O)O	1.48 ± 0.03	0.55 ± 0.03
C=C=CC(C)=O.NC=O	2.76 ± 0.03	0.45 ± 0.03
C[C@@]1(O)C=C=C[C@@H](N)O1	2.91 ± 0.03	1.56 ± 0.03
Reactions of C=C(N)C(=O)O.CC1=C(CN)N1
C=C(N)C(O)(O)NCC1=C(C)N1	1.45 ± 0.04	0.12 ± 0.04
Reactions of C=C(N)SN
CC(N)=S=N	1.75 ± 0.02	0.68 ± 0.02
CC(=N)SN	2.52 ± 0.02	-0.41 ± 0.02
C=C=[NH2+].N[S-]	3.13 ± 0.09	3.01 ± 0.09
Reactions of CC(C)COC(F)F
CC(C)CF.O=CF	3.05 ± 0.02	0.40 ± 0.02
CCC(C)OC(F)F	3.44 ± 0.02	-0.01 ± 0.02
C=CC.COC(F)F	4.03 ± 0.09	1.25 ± 0.02
CC(C)C.O=C(F)F	4.04 ± 0.03	0.03 ± 0.02
Reactions of B/C(C)=C1/CC(C)OC=N1
BC(C)=C=NC=O.C=CC	2.52 ± 0.03	1.54 ± 0.03
C=[N+]1[BH2-]C(C)=C1CC(C)=O	3.44 ± 0.03	0.03 ± 0.03
Reactions of C=CC(S)(C#CC)CN
C=N.CC#C/C(S)=C/C	2.14 ± 0.03	0.71 ± 0.03
C=C=C1[C@@H](C)[C@@]1(S)CN	2.50 ± 0.03	0.57 ± 0.03
CC#C[C@@]1(CN)S[C@H]1C	2.50 ± 0.09	-0.42 ± 0.03
C=CC12CNC(C)[C-]1[SH+]2	3.36 ± 0.03	1.26 ± 0.03
C=CC1=C(S)C(C)NC1	3.62 ± 0.03	-1.33 ± 0.03
Reactions of CC(Cl)N1CCCCS1
C=CN1CCCCS1.Cl	1.17 ± 0.03	0.80 ± 0.03
C/C=N/CCCCSCl	2.40 ± 0.03	0.41 ± 0.03
C=CCC[NH+]([S-])C(C)Cl	2.63 ± 0.03	1.41 ± 0.03
C/C(Cl)=N/CCCCS	2.83 ± 0.09	-0.02 ± 0.03
C=C[NH+]1CCCCS1.[Cl-]	3.36 ± 0.03	1.68 ± 0.03
C[C@@H]1CCN([C@H](C)Cl)S1	4.00 ± 0.03	0.00 ± 0.03
Reactions of CC(=O)OC(F)CN
C[C@@]1(O)NC[C@@H](F)O1	1.88 ± 0.03	0.17 ± 0.02
CC(=O)O/C=C\N.F	2.78 ± 0.02	0.63 ± 0.02
C=C(O)OC(F)CN	3.24 ± 0.02	1.15 ± 0.02
C=C=O.NCC(O)F	3.28 ± 0.02	1.43 ± 0.02
CC(=O)O.N/C=C\F	3.29 ± 0.03	0.77 ± 0.02